Calculated relative energies of isomers, kJ/mol (electronic energies, gas phase; best shapes found; from a machine-learned potential)

C=CC(N)(F)/C(O)=N/O  0
C=CC(N)(F)/C(O)=[NH+]/[O-]  41 ± 3
C/C=C(/N)C(O)(F)N=O  77 ± 3
C[C@@H]1[C@](N)(F)[C@]1(O)N=O  133 ± 3

CC/C(C(=O)O)=C(\C)C=O  0
CC[C@@]1(C(=O)O)C(=O)[C@H]1C  78 ± 2
CCC(C(C)=C=O)=C(O)O  100 ± 2
CCC1(C(=O)O)C(C)=C1O  150 ± 2

C#CC1=C(C)OC1  0
C=C=C1COC1=C  6 ± 1
C#CC(=C=C)CO  33 ± 1
C=CC1=C=COC1  73 ± 1

COS[CH-]CS(C)(=O)=O  0
COSCC=S(C)(=O)[O-]  33 ± 3
COSCC#S(C)([O-])O  276 ± 3

CC(=O)NCC(=O)Cl  0
CC1=NCC(O)(Cl)O1  51 ± 2
C/C(O)=N\CC(=O)Cl  54 ± 2
C=C(O)NCC(=O)Cl  107 ± 2
C=C1NCC(O)(Cl)O1  117 ± 2

C=C(OC)C(=N)Br  0
COC(=C=N)CBr  75 ± 2
COC1(CBr)C=N1  111 ± 2
C=[O+][C-](C=N)CBr  193 ± 2